[1,3] hydrogen shift, calculated (gas phase, no zero-point energy; closed-shell steps only; machine-learned potential)

(barrier, reaction energy; kJ/mol)
COC(CC(C)=O)OC → COC(/C=C(/C)O)OC: 290 ± 2, 33 ± 2
NC(O)=C=C=C=NC#CF → N=C(O)C=C=C=NC#CF: 189 ± 3, -90 ± 3
CC1=C(O)CNC1=S → CC1=C(O)CN=C1S: 176 ± 2, 52 ± 2
COC(CCC(C)=O)(OC)SC → C=C(O)CCC(OC)(OC)SC: 294 ± 4, 50 ± 4
COC(CC=O)(OC)C1CO1 → COC(/C=C/O)(OC)C1CO1: 303 ± 2, 41 ± 2
CCC1=C(OC)C(C)([SiH3])O1 → CCC1=[O+][C@@](C)([SiH2-])[C@@H]1OC: 246 ± 3, 211 ± 9
CC(=O)/C=C(\[O-])CS(C)(=O)=O → CC(=O)CC(=O)C=S(C)(=O)[O-]: 254 ± 3, 18 ± 3
CB(C)C(C)(F)OC(C)=O → C=C(O)OC(C)(F)B(C)C: 310 ± 3, 111 ± 3
CCC/C(CC)=C(/N)O → CCCC(CC)C(N)=O: 199 ± 3, -100 ± 3
C/N=C(\O)C(N)S → CN/C(O)=C(/N)S: 277 ± 2, 3 ± 2
CC(O)=C=C(O)F → CC(=O)/C=C(/O)F: 135 ± 2, -119 ± 2
O=C1NCSC1Cl → OC1=C(Cl)SCN1: 297 ± 2, 105 ± 2
COC(COC(F)(F)F)(OC)C(C)=O → C=C(O)C(COC(F)(F)F)(OC)OC: 314 ± 4, 34 ± 4
CCC(CS(C)=O)(OC)OC → [CH2-][S+](O)CC(CC)(OC)OC: 224 ± 3, 131 ± 3
COC(N)=C=CC=N → COC(=N)/C=C/C=N: 209 ± 2, -114 ± 2